Lowest calculated barriers found (electronic energies, gas phase; relative to separate molecules; products apart, ions in contact)

Reactions of CCC1=C(C)N1.N=C1ON1Cl
* CC/C(=N\Cl)C(C)=N.N=C=O, energy change -135.8 ± 0.8 kcal/mol, Ea = 1.9 ± 0.9 kcal/mol
* CCC1=C(C)[NH2+]1.N#CO[N-]Cl, energy change -1.3 ± 0.8 kcal/mol, Ea = 7.0 ± 0.8 kcal/mol
* CCC1=C(C)[NH2+]1.N#CN=O.[Cl-], energy change -33.0 ± 0.8 kcal/mol, Ea = 10.5 ± 0.8 kcal/mol
* CCC1(Cl)[NH+]=C1C.N=C1[N-]O1, energy change -7.2 ± 2.1 kcal/mol, Ea = 23.2 ± 2.3 kcal/mol
Reactions of N=NC([SiH3])C(=O)O
* N#N.OC(O)=C[SiH3], energy change -37.1 ± 0.5 kcal/mol, Ea = 14.1 ± 0.5 kcal/mol
* N/N=C\[SiH3].O=C=O, energy change -9.3 ± 0.5 kcal/mol, Ea = 20.1 ± 0.5 kcal/mol
* N=[NH+][CH-][SiH3].O=C=O, energy change 6.7 ± 0.5 kcal/mol, Ea = 29.2 ± 0.5 kcal/mol
* N/N=C(\[SiH3])C(=O)O, energy change -7.0 ± 0.5 kcal/mol, Ea = 52.8 ± 0.5 kcal/mol
* N=NC([SiH3])=C(O)O, energy change 21.9 ± 0.5 kcal/mol, Ea = 63.1 ± 0.5 kcal/mol